Calculated reactions, lowest barriers found (gas phase, no zero-point energy; products apart; from a machine-learned potential, ±2 kJ/mol)

reaction, reaction energy, barrier (kJ/mol)
COC(=O)CC(O)Cl>>COC(=O)CC=O.Cl,64,166
COC(=O)CC(O)Cl>>C=C(O)OC.O=CCl,165,187
COC(=O)CC(O)Cl>>CO[C@]1(O)C[C@H](Cl)O1,118,226
COC(=O)CC(O)Cl>>COC(=O)/C=C/Cl.O,79,295
COC(=O)CC(O)Cl>>CO/C(O)=C\C(O)Cl,128,320
COC(=O)CC(O)Cl>>CO/C(O)=C/C(O)Cl,118,325
COC(=O)CC(O)Cl>>CO.O=C=CC(O)Cl,193,345
COC(=O)CC(O)Cl>>COC(C)=O.O=CCl,56,398